Computed activation energies (electronic energies, gas phase; relative to separate molecules; machine-learned potential, ±0.6 kcal/mol)

reaction, barrier (kcal/mol)
C=CC1=CCCCO1 >> C=C.C=CC(=O)C=C  55
C=CC1=CCCCO1 >> C=C[C-]1CCCC=[O+]1  59
C=CC1=CCCCO1 >> C=CCCC(=O)C=C  72
C=CC1=CCCCO1 >> C=CC/C=C(\O)C=C  83
C=CC1=CCCCO1 >> C=C=C=CCCCO  91
C=CC1=CCCCO1 >> C/C=C1\OC[C@@H]2C[C@H]12  99
C=CC1=CCCCO1 >> C=C/C=C/CCC=O  105
OCC1CNC(=S)C1=S >> C=O.S=C1NCC=C1S  37
OCC1CNC(=S)C1=S >> OCC1CN=C(S)C1=S  41
OCC1CNC(=S)C1=S >> NCC1COC(=S)C1=S  56
OCC1CNC(=S)C1=S >> S=C1[C@@H]2CN[C@@]1(S)OC2  57
OCC1CNC(=S)C1=S >> SC1=C2SOCC2CN1  62
OCC1CNC(=S)C1=S >> OCC1=C([S-])C(=S)[NH2+]C1  72
OCC1CNC(=S)C1=S >> S=C1NC[C@@H]2COS[C@@H]12  77
OCC1CNC(=S)C1=S >> N=CC(CO)C(=S)C=S  90
OCC1CNC(=S)C1=S >> C=NC(=S)C(=S)CCO  111
CC(C)(Br)C#N.ONCC=C=S >> CC(C)(Br)/C=N/SC#CCNO  39
C=C(C)OC1(CC)NNCO1 >> CC(C)=O.CCC1=NNCO1  28
C=C(C)OC1(CC)NNCO1 >> C=C(C)O/C(CC)=N\NCO  52
C=C(C)OC1(CC)NNCO1 >> C#CC.CCC1(O)NNCO1  83
C=C(C)OC1(CC)NNCO1 >> C.C#COC1(CC)NNCO1  125